Computed reactions, easiest found (gas phase, electronic energies; products apart; closed-shell steps only; machine-learned potential, ±0.7 kcal/mol)

product, barrier, reaction energy (kcal/mol)

B/C(C)=C(/ON=C)C(C)OC
BC(C)/C(=C/C)ON=C.C=O	47	15

C/C=C/C1(C)N=N1
C[C@H]1[C@@H]2N3N1[C@]23C	62	35